Loss of chloromethane, calculated (electronic energies, gas phase; products apart; closed-shell steps only; from a machine-learned potential)

barrier, reaction energy in kJ/mol
- C[C@H]1NC[C@]1(P)CCl → CC1NCC1=P.CCl: 372 ± 9, +100 ± 2
- CN(C)C(O)Cl → C/N=C/O.CCl: 317 ± 2, +44 ± 2
- CSC(O)Cl → CCl.OC=S: 318 ± 1, +41 ± 2
- COC(O)Cl → CCl.O=CO: 258 ± 2, -31 ± 2
- CN(C)C(O)Cl → C/N=C\O.CCl: 317 ± 2, +59 ± 2
- CC(Cl)(/C=C\O)CCl → C/C(Cl)=C/C=O.CCl: 288 ± 2, +62 ± 2
- CN[C@](CCl)(OC)[C@H](C)N → C/N=C(/OC)C(C)N.CCl: 332 ± 3, +30 ± 3
- OC(Cl)CCl → CCl.O=CCl: 401 ± 1, +50 ± 1
- CC1=CC1(C)CCl → C=C1C=C1C.CCl: 356 ± 2, +123 ± 2